Isomers by computed energy, kcal/mol (gas phase, electronic energies; best shapes found; machine-learned potential)

| isomer | energy |
|---|---|
| COC(O)(Cl)CC=O | 0.0 |
| COC(O)(Cl)/C=C\O | 9.0 ± 0.6 |
| CO[C@]1(Cl)C[C@@H](O)O1 | 13.3 ± 0.6 |

---

| isomer | energy |
|---|---|
| S=C1OC[C@H]2OC[C@@H]12 | 0.0 |
| OCC1OCC1=C=S | 27.9 ± 0.6 |
| C=C1[C@H]2CO[C@]1(S)O2 | 28.5 ± 0.6 |
| SC1=C2COC2CO1 | 30.9 ± 0.6 |
| [O-]CC1=CCOC1=[SH+] | 44.3 ± 2.1 |
| C=C1C(=[SH+])OCC1[O-] | 49.7 ± 0.6 |

---

| isomer | energy |
|---|---|
| C1=CONNCN=1 | 0.0 |
| C#CN1CNNO1 | 18.4 ± 0.5 |
| C#C[N-]CN[NH+]=O | 26.9 ± 0.5 |

---

| isomer | energy |
|---|---|
| N=C1C=COCC1=O | 0.0 |
| C=C1OCC(=O)C1=N | 5.4 ± 0.6 |
| C#CC(=N)C(=O)CO | 30.3 ± 0.6 |
| C#CC(=N)/C(O)=C\O | 36.6 ± 0.6 |
| C#CC(=N)C1(O)CO1 | 50.6 ± 0.6 |
| C#CC1=NC1(O)CO | 60.1 ± 0.6 |